Calculated reactions (electronic energies, gas phase; closed-shell steps only)

From C=CCC(=O)CO
- CC1CC(=O)CO1: barrier 56 ± 1 kcal/mol
- OCC1C=CCO1: barrier 71 ± 2 kcal/mol
- O=C1CCCOC1: barrier 71 ± 1 kcal/mol
- C=CC/C(O)=C\O: barrier 71 ± 1 kcal/mol
- C=C/C=C(\O)CO: barrier 72 ± 1 kcal/mol

From CCC(=O)C(O)C(=O)O
- CC/C(O)=C\O.O=C=O: barrier 25 ± 1 kcal/mol
- CC/C(O)=C/O.O=C=O: barrier 36 ± 1 kcal/mol
- CC[C@@]1(O)O[C@@H]1C(=O)O: barrier 56 ± 1 kcal/mol
- CCC(=O)C1OC1(O)O: barrier 57 ± 1 kcal/mol
- CCC(=O)C=O.O.[C-]#[O+]: barrier 61 ± 1 kcal/mol
- CCC(=O)C(O)=C(O)O: barrier 68 ± 1 kcal/mol
- C/C=C(\O)C(O)C(=O)O: barrier 83 ± 1 kcal/mol

From CC(=O)NCC(=O)C(O)C(N)=O
- C/C(O)=N\CC(=O)C(O)C(N)=O: barrier 50 ± 1 kcal/mol
- CC(=O)NCC(=O)C(O)C(=N)O: barrier 54 ± 1 kcal/mol
- CC(=O)NC[C@@]1(O)O[C@@H]1C(N)=O: barrier 56 ± 1 kcal/mol
- C=C=O.NCC(=O)C(O)C(N)=O: barrier 78 ± 1 kcal/mol
- C.NC(=O)C(O)C(=O)CN=C=O: barrier 89 ± 1 kcal/mol

From CC(=O)CC(O)C(C)=O
- C=C(C)O.CC(=O)C=O: barrier 40 ± 1 kcal/mol
- CC1=C[C@@H](O)[C@@](C)(O)O1: barrier 46 ± 1 kcal/mol
- C=C1C[C@@H](O)[C@](C)(O)O1: barrier 49 ± 1 kcal/mol
- CC1=C(O)CC(C)(O)O1: barrier 50 ± 1 kcal/mol
- CC(=O)C[C@@H]1O[C@@]1(C)O: barrier 54 ± 1 kcal/mol
- CC(=O)/C=C/C(C)=O.O: barrier 59 ± 1 kcal/mol
- C=C(O)CC(O)C(C)=O: barrier 70 ± 1 kcal/mol
- C=C(O)C(O)CC(C)=O: barrier 74 ± 1 kcal/mol
- C.CC(=O)CC=O.[C-]#[O+]: barrier 75 ± 1 kcal/mol
- C[C@@]1(O)CC(=O)[C@@H](O)C1: barrier 76 ± 2 kcal/mol
- CC(=O)C/C(O)=C(/C)O: barrier 78 ± 1 kcal/mol
- C.CC(=O)C1CC(=O)O1: barrier 89 ± 1 kcal/mol
- CC(=O)C=O.CC(C)=O: barrier 99 ± 1 kcal/mol

From CC(=O)NCC(=O)C(O)B(O)O
- CC1=NC[C@@](O)([C@@H](O)B(O)O)O1: barrier 47 ± 1 kcal/mol
- C/C(O)=N\CC(=O)C(O)B(O)O: barrier 48 ± 1 kcal/mol
- CC(=O)NC[C@@]1(O)O[C@@H]1B(O)O: barrier 53 ± 1 kcal/mol
- C=NC(C)=O.OCB(O)O.[C-]#[O+]: barrier 87 ± 1 kcal/mol
- C.O=C=NCC(=O)C(O)B(O)O: barrier 89 ± 1 kcal/mol
- CC(=O)NCC=O.O=CB(O)O: barrier 107 ± 1 kcal/mol

From CS(=O)(=O)CC(=O)C(O)C#N
- CS(=O)(=O)C/C(O)=C(/O)C#N: barrier 47 ± 1 kcal/mol
- CS(=O)(O)=CC(=O)C(O)C#N: barrier 53 ± 1 kcal/mol
- C=S1(=O)CC(O)(C(O)C#N)O1: barrier 63 ± 1 kcal/mol
- C=S(=O)(O)CC(=O)C(O)C#N: barrier 65 ± 1 kcal/mol
- CS(=O)(=O)/C=C(\O)C(O)C#N: barrier 68 ± 1 kcal/mol

From CS(=O)(=O)CC(=O)CO
- CS1(=O)(O)CC(=O)CO1: barrier 49 ± 1 kcal/mol
- CS(=O)(O)=CC(=O)CO: barrier 58 ± 1 kcal/mol
- C=S(C)(=O)OC(=O)CO: barrier 59 ± 1 kcal/mol
- C=S1(=O)CC(O)(CO)O1: barrier 64 ± 1 kcal/mol
- C=S(=O)(O)CC(=O)CO: barrier 65 ± 1 kcal/mol
- CS(=O)(=O)/C=C(\O)CO: barrier 67 ± 1 kcal/mol

From COCCC(=O)C(O)C=O
- C=CC(=O)C(O)C=O.CO: barrier 55 ± 1 kcal/mol
- COCCC(=O)[C@@H]1O[C@H]1O: barrier 57 ± 1 kcal/mol
- COCC=C=O.O/C=C/O: barrier 59 ± 1 kcal/mol
- COCC/C(O)=C(\O)C=O: barrier 59 ± 1 kcal/mol
- COCCC(=O)C=O.[C-]#[O+].[H][H]: barrier 74 ± 1 kcal/mol
- C.O=CCC(=O)C(O)C=O: barrier 95 ± 2 kcal/mol